Isomers by computed energy, kJ/mol (gas phase, electronic energies; best shapes found; ±3 kJ/mol)

COSC(O)C(C)(C)C=S  0
COS[C@H](O)[C@@H](C)CC=S  7
COS[C@H](O)[C@@]1(C)C[C@@H]1S  31